Loss of propene, calculated (gas phase, no zero-point energy; products apart; closed-shell steps only; machine-learned potential)

(barrier, reaction energy; kcal/mol)
C=CC[SiH](O)C(=C)F | C=C(F)[SiH]=O.C=CC | 39.5 ± 0.6 | 44.9 ± 0.6
C=CCC(O)(NO)C(=O)S | C=CC.O=C(S)C(=O)NO | 46.6 ± 0.7 | 3.1 ± 0.7
CCCC(C)(N)C(C)=O | C/C(N)=C(\C)O.C=CC | 58.3 ± 0.6 | 30.8 ± 0.6
C=CCC(C)C(C)(C)CO | C=CC.C=CC(C)(C)CO | 59.9 ± 0.4 | 21.4 ± 0.4
C=C(C#CS)CCC | C=C=C=CS.C=CC | 62.2 ± 0.6 | 33.7 ± 0.6
C=C(CC(C)C)OC | C=C(C)OC.C=CC | 62.5 ± 0.3 | 24.3 ± 0.3
C=C(C)O/C=C(\C=O)NO | C=CC.O=C=C(C=O)NO | 63.7 ± 0.7 | 12.2 ± 0.7
CCCC(S)/C=C\N | C=CC.NC/C=C/S | 68.6 ± 0.6 | 30.7 ± 0.6